[1,5] hydrogen shift: 6 computed examples (gas phase, electronic energies; closed-shell steps only)

(reaction energy, barrier; kcal/mol)
O/C(CC1=NC=CC1)=N\CF → OC(/C=C1\CCC=N1)=N\CF: -1.2 ± 0.8, 77.7 ± 0.8
O=CC(=O)/C(=C\O)C(=O)OF → O=C/C(O)=C(/C=O)C(=O)OF: 1.2 ± 0.8, 4.5 ± 0.8
C/C=C(\O)C1=CCCC=C1C → C/C=C(\O)C1=C(C)CCC=C1: 0.2 ± 0.4, 45.3 ± 0.5
CCN(C)C(=S)/C(C)=C/Cl → C=[N+](CC)/C([S-])=C(/C)CCl: 27.5 ± 0.7, 53.2 ± 0.8
OC/C(O)=C(Br)\N=C\S → O/C=C(O)\C(Br)=N/CS: 12.1 ± 0.6, 46.2 ± 0.7
C/N=C(/C=S)C(C)C → C=N/C(=C\S)C(C)C: -0.1 ± 0.6, 54.5 ± 2.1